Calculated reactions (gas phase, electronic energies; relative to separate molecules; products apart, ions in contact; closed-shell steps only)

C/N=[C:1]1\[S:2][C@@H:3]([SiH3])[C@@H:4]1C → C/[CH:4]=[CH:3]/[SiH3].CN=[C:1]=[S:2] (retro-[2+2] cycloaddition): broken C1–C4, S2–C3; reaction energy 12.3 ± 0.6 kcal/mol, barrier 59.2 ± 0.6 kcal/mol

C/N=C1/[C@@H](C)[C@H:2]([SiH3:3])[S:1]1 → C/N=C1/C(C)[CH2:2][SiH2:3][S:1]1 (rearrangement): broken S1–C2, Si3–H4; formed S1–Si3, C2–H4; reaction energy -35.9 ± 0.6 kcal/mol, barrier 60.9 ± 0.6 kcal/mol

C[C@@H]1/C(=[N:1]/C)S[C@H]1[SiH3:2] → CC1[C-]2SC1[SiH2:2][NH+:1]2C (rearrangement): broken Si2–H3; formed N1–Si2, N1–H3; reaction energy 41.4 ± 0.6 kcal/mol, barrier 66.7 ± 2.1 kcal/mol

C/N=[C:1]1/[C@H](C)[C@@H:3]([SiH3])[S:2]1 → C/N=[CH:1]/C(C)[C:3]([SiH3])=[S:2] (rearrangement): broken C1–S2, C3–H4; formed C1–H4; reaction energy 10.4 ± 0.6 kcal/mol, barrier 71.1 ± 0.6 kcal/mol

C/[N:1]=C1\S[C@@H]([SiH3])[C@@H:2]1C → C[NH:1]C1=[C:2](C)C([SiH3])S1 ([1,3] hydrogen shift): broken C2–H3; formed N1–H3; reaction energy 10.7 ± 0.6 kcal/mol, barrier 82.4 ± 0.6 kcal/mol

CN[C:1]1(OCO)[CH2:2][O:3]1 → CN[CH:1](OCO)[CH:2]=[O:3] (rearrangement): broken C1–O3, C2–H4; formed C1–H4; reaction energy -10.1 ± 0.6 kcal/mol, barrier 31.6 ± 0.6 kcal/mol

C[NH:1][C:2]1(OCO)C[O:3]1 → C/[N:1]=[C:2](/C[OH:3])OCO (rearrangement): broken N1–H4, C2–O3; formed O3–H4; reaction energy -17.1 ± 0.6 kcal/mol, barrier 32.6 ± 0.6 kcal/mol

C[NH:1][C:2]1(OCO)O[CH2:3]1 → C/[N:1]=[C:2](\OCO)O[CH3:3] (rearrangement): broken N1–H4, C2–C3; formed C3–H4; reaction energy -18.1 ± 0.6 kcal/mol, barrier 50.8 ± 0.6 kcal/mol

CNC1([O:1][CH2:2][OH:3])CO1 → CNC1([OH:1])CO1.[CH2:2]=[O:3] (loss of formaldehyde): broken O1–C2, O3–H4; formed O1–H4; reaction energy 16.3 ± 0.6 kcal/mol, barrier 50.9 ± 0.6 kcal/mol

C[NH:1][C:2]1([O:3]CO)CO1 → C/[N:1]=[C:2]1\CO1.OC[OH:3] (fragmentation): broken N1–H4, C2–O3; formed O3–H4; reaction energy 22.4 ± 0.6 kcal/mol, barrier 63.5 ± 0.6 kcal/mol

C/C(=[N:1]\[OH2+:2])[SH:3] → CC1=[N:1][SH+:3]1.[OH2:2] (loss of water): broken N1–O2; formed N1–S3; reaction energy -13.9 ± 0.3 kcal/mol, barrier 3.4 ± 0.4 kcal/mol

C[C:1]1([CH2:2][Cl:3])CO[CH2:4]1 → C[C:1]1([Cl:3])CO[CH2:4][CH2:2]1 (rearrangement): broken C1–C4, C2–Cl3; formed C1–Cl3, C2–C4; reaction energy -19.8 ± 0.5 kcal/mol, barrier 62.3 ± 0.5 kcal/mol

C1O[CH2:5][C:2]1([CH3:1])[CH2:3][Cl:4] → C1O[CH2:5][CH2:3][C:2]1=[CH2:1].[ClH:4] (loss of hydrogen chloride): broken C1–H6, C2–C5, C3–Cl4; formed C3–C5, Cl4–H6; reaction energy 1.8 ± 0.5 kcal/mol, barrier 66.8 ± 0.5 kcal/mol

C[C:1]1(CCl)[CH2:2][O:3][CH2:4]1 → C[C:1](CCl)=[CH2:4].[CH2:2]=[O:3] (retro-[2+2] cycloaddition): broken C1–C2, O3–C4; reaction energy 9.3 ± 0.5 kcal/mol, barrier 68.8 ± 0.5 kcal/mol

ClCC1([CH3:1])C[O:2][CH2:3]1 → ClCC1(C[OH:2])[CH2:1][CH2:3]1 (rearrangement): broken C1–H4, O2–C3; formed C1–C3, O2–H4; reaction energy -4.2 ± 0.5 kcal/mol, barrier 96.9 ± 2.1 kcal/mol

CC1S[C:2](=[CH2:1])S1.CP1[CH:3]=C(Br)[CH2:4]1 → CP1[C@@H:3]([C@:2]2([CH3:1])S[C@@H](C)S2)C(Br)=[CH:4]1 (addition): broken C4–H5; formed C1–H5, C2–C3; reaction energy -25.7 ± 0.8 kcal/mol, barrier 39.6 ± 0.8 kcal/mol

CN1P(C)CC(C)(C)[S:3][CH:1]1[NH2:2] → CN(P(C)CC(C)(C)[SH:3])[CH:1]=[NH:2] (rearrangement): broken C1–S3, N2–H4; formed S3–H4; reaction energy -0.5 ± 0.8 kcal/mol, barrier 31.8 ± 0.8 kcal/mol

CP1CC(C)(C)[S:4][CH:2]([NH2:3])[N:1]1C → CP(CC(C)(C)[S-:4])[NH+:1](C)[CH:2]=[NH:3] (rearrangement): broken C2–S4, N3–H5; formed N1–H5; reaction energy 45.5 ± 0.8 kcal/mol, barrier 61.5 ± 0.8 kcal/mol

CN1P(C)CC(C)([CH3:3])[S:2][CH:1]1N → CN1P(C)C[C@](C)([SH:2])[CH2:3][C@H:1]1N (rearrangement): broken C1–S2, C3–H4; formed C1–C3, S2–H4; reaction energy 0.0 ± 0.8 kcal/mol, barrier 81.6 ± 0.8 kcal/mol

CN1C(N)SC(C)(C)[CH2:1][P:2]1[CH3:3] → CN1C(N)SC(C)(C)[CH:1]=[P:2]1.[CH4:3] (loss of methane): broken C1–H4, P2–C3; formed C3–H4; reaction energy 18.7 ± 0.8 kcal/mol, barrier 89.7 ± 0.8 kcal/mol

CC[C@H]1OC=[N:1][C@H:2]1[OH:3] → CCC(OC=[NH:1])[CH:2]=[O:3] (rearrangement): broken N1–C2, O3–H4; formed N1–H4; reaction energy 9.6 ± 0.6 kcal/mol, barrier 49.1 ± 0.6 kcal/mol

CC[C@H:1]1[O:2]C=N[C@H:3]1O → CC[CH2:1]/[C:3](O)=N\C=[O:2] (rearrangement): broken C1–O2, C3–H4; formed C1–H4; reaction energy -8.1 ± 0.6 kcal/mol, barrier 60.2 ± 0.6 kcal/mol

CC(=O)C1C=CC(=[NH+]C(C)=[O:3])[CH:1]=[CH:2]1 → CC(=O)C1C=Cc2[nH+]c(C)[o:3][c:1]2[CH2:2]1 (rearrangement): broken C1–H4; formed C1–O3, C2–H4; reaction energy -4.5 ± 0.9 kcal/mol, barrier 74.3 ± 0.9 kcal/mol